Loss of ammonia, calculated barrier and reaction energy (gas phase, electronic energies; products apart; closed-shell steps only; ±0.6 kcal/mol)

(barrier, reaction energy; kcal/mol)
CO[C@](C)(Cl)[C@H](C)CN → C=C(C)C(C)(Cl)OC.N: 72, 14
NC(=O)/C=C/C(O)C=O → N.O=C=C=CC(O)C=O: 82, 53
NSC1=C(O)OC2N=C12 → N.O=C1OC2N=C2C1=S: 13, -2
C[C@H](P)[C@H](Cl)C(C)(C)N → C=C(C)[C@@H](Cl)[C@H](C)P.N: 72, 13
CCC(C)NC#CCN → C=C=C=NC(C)CC.N: 53, 14
C=CN(CC(N)(O)S)C1NN1 → C=CN(CC(=O)S)C1NN1.N: 37, 6
C=C(C=O)CC(C)(C)N → C=C(C=O)C=C(C)C.N: 70, 15
COCOCCN → C=COCOC.N: 75, 13
NC1OSC=C(N(N)O)OS1 → N.NC1OSC=C(N=O)OS1: 42, 5
NC(O)C(=S)C(=O)P → N.O=CC(=S)C(=O)P: 39, 17
C=CCC(N)(CC)NC → C=CC/C(CC)=N\C.N: 62, 11
NCCOCOCC(N)=O → C=COCOCC(N)=O.N: 71, 13